Calculated reaction energies (gas phase, no zero-point energy; relative to the pair in contact; from a machine-learned potential, ±3 kJ/mol)

reaction, reaction energy (kJ/mol)
COC(=O)CN=C=S.[NH4+]>>COC(=O)CNC([NH3+])=S  -23
FCN=C=S.[CH2-]C#N>>N#CC/C([S-])=N\CF  -144